Computed activation energies (gas phase, electronic energies; ±0.04 eV)

reaction, barrier (eV)
C=C(N)C1(N)C(C)=CC1(C)C>>C=C(N)/C(N)=C(/C)C=C(C)C  1.01
C=C(N)C1(N)C(C)=CC1(C)C>>CC(=N)C1(N)C(C)=CC1(C)C  2.76
C=C(N)C1(N)C(C)=CC1(C)C>>C=C(N)[C@]12N[C@@]1(C)CC2(C)C  3.44